Easiest reactions found, calculated (gas phase, electronic energies; from a machine-learned potential, ±0.02 eV)

Reactant: PC1=C=CCNCO1
Product: P=C1C=CCNCO1
Reaction energy: -1.40 eV
Barrier: 1.17 eV

Reactant: PC1=C=CCNCO1
Product: O=C(P)C1=CCNC1
Reaction energy: -1.87 eV
Barrier: 1.25 eV

Reactant: PC1=C=CCNCO1
Product: C=NCC=C=C(O)P
Reaction energy: -0.14 eV
Barrier: 1.37 eV

Reactant: PC1=C=CCNCO1
Product: O=CNCCC#CP
Reaction energy: -1.58 eV
Barrier: 1.95 eV

Reactant: PC1=C=CCNCO1
Product: C#CC(P)OCN=C
Reaction energy: 0.37 eV
Barrier: 2.37 eV